Computed activation energies (electronic energies, gas phase; machine-learned potential)

{"reactant": "O=NC1CCNC1", "reactions_kcal_mol": [{"product": "C=NCC/C=N\\O", "barrier": 28.6, "error": 0.5}, {"product": "[O-]NC1C=[NH+]CC1", "barrier": 40.6, "error": 0.5, "type": "[1,3] hydrogen shift"}, {"product": "O[N-]C1CC=[NH+]C1", "barrier": 41.8, "error": 2.1, "type": "[1,5] hydrogen shift"}, {"product": "O/N=C1/CCNC1", "barrier": 63.3, "error": 0.5, "type": "[1,3] hydrogen shift"}, {"product": "O=NC1[CH-]C[NH2+]C1", "barrier": 73.9, "error": 0.5, "type": "hydrogen shift"}, {"product": "C1=NOCC1.C=N", "barrier": 76.7, "error": 0.5}]}

{"reactant": "C=CSCC(C)COC", "reactions_kcal_mol": [{"product": "C=C(C)COC.CC=S", "barrier": 46.0, "error": 0.7}, {"product": "CO[C@@H]1[C@@H](C)CS[C@H]1C", "barrier": 90.3, "error": 0.7}, {"product": "COC[C@H]1CS[C@@H](C)C1", "barrier": 91.2, "error": 0.7}, {"product": "COCC1CC[CH-][SH+]C1", "barrier": 103.1, "error": 0.7}, {"product": "C=CSCC(CC)CO", "barrier": 112.0, "error": 2.1}]}